Computed reactions and barriers (gas phase, no zero-point energy; relative to separate molecules; products in contact)

C=C(S)N=[NH:1].CN/C=C(/N)[SH:2]>>C=C(S)N=[NH2+:1].CN/C=C(/N)[S-:2]
broken S2–H3; formed N1–H3
barrier 82 ± 9 kJ/mol, reaction energy -11 ± 9 kJ/mol

CN/[CH:3]=C(\S)[NH2:4].N=N[C:2](S)=[CH2:1]>>CN[C@H:3](C(S)=[NH:4])[C@:2](S)(N=N)[CH3:1]
broken N4–H5; formed C1–H5, C2–C3
barrier 115 ± 3 kJ/mol, reaction energy -103 ± 3 kJ/mol

CN/C=C(/N)[SH:2].N=NC(S)=[CH2:1]>>CN/C=C(/N)[S-:2].N=NC(=[SH+])[CH3:1]
broken S2–H3; formed C1–H3
barrier 125 ± 9 kJ/mol, reaction energy -11 ± 9 kJ/mol